Loss of chloromethane, calculated (gas phase, electronic energies; products apart; closed-shell steps only; machine-learned potential, ±0.6 kcal/mol)

(reaction energy; kcal/mol)
Cc1ccc(CC(=N)CCl)cc1 → CCl.Cc1ccc(CC#N)cc1: 8
CC(=N)Cl → CCl.[C-]#[NH+]: 33
CC(=O)OCC(=N)CCl → CC(=O)OCC#N.CCl: 11
N=C(CCl)c1ccccc1 → CCl.N#Cc1ccccc1: 6
N=C(CN)CCl → CCl.N#CCN: 8
N=C(CCl)C1CC1 → CCl.N#CC1CC1: 8